[R]c1ccc[nH]1 with methyl vinyl ether (addition): calculated barriers against R (electronic energies, gas phase; relative to separate molecules; lowest routes found; ±3 kJ/mol)

R = chloromethyl: C=COC.ClCc1ccc[nH]1 → CO[C@H](C)[C@H]1C=CN=C1CCl

barrier, kJ/mol
C=COC.Clc1ccc[nH]1 → CO[C@H](C)[C@H]1C=CN=C1Cl: 159
C=COC.CN(C)c1ccc[nH]1 → CO[C@H](C)[C@H]1C=CN=C1N(C)C: 160
C=COC.ClCc1ccc[nH]1 → CO[C@H](C)[C@H]1C=CN=C1CCl: 161
C=COC.FCc1ccc[nH]1 → CO[C@H](C)[C@H]1C=CN=C1CF: 166
C=COC.CC(=O)Cc1ccc[nH]1 → CO[C@H](C)[C@H]1C=CN=C1CC(C)=O: 174